Isomers by computed energy, kcal/mol (gas phase, no zero-point energy; best shapes found; ±0.5 kcal/mol)

CC(C)CC(=S)Br  0
CC(C)C1(Br)CS1  1
CC(C)=C(Br)CS  3
CC(C)/C(Br)=C\S  3